[R]CC(=O)OC(C)C ([1,3] hydrogen shift): calculated barriers against R (gas phase, electronic energies; closed-shell steps only; lowest routes found; machine-learned potential)

R = acetoxy: CC(=O)OCC(=O)OC(C)C → CC(=O)O/C=C(/O)OC(C)C

barrier, kcal/mol
CC(C)OC(=O)CC#N → CC(C)O/C(O)=C\C#N: 63.9 ± 0.6
CC(C)OC(=O)CC(=O)O → CC(C)O/C(O)=C\C(=O)O: 64.4 ± 0.4
CC(=O)CC(=O)OC(C)C → CC(=O)/C=C(/O)OC(C)C: 65.0 ± 0.4
CC(C)OC(=O)Cc1ccco1 → CC(C)O/C(O)=C\c1ccco1: 68.3 ± 0.5
CC(C)OC(=O)CCl → CC(C)O/C(O)=C\Cl: 69.6 ± 0.6
CC(C)OC(=O)CBr → CC(C)O/C(O)=C\Br: 69.8 ± 0.6
CC(C)OC(=O)Cc1cccs1 → CC(C)O/C(O)=C\c1cccs1: 70.1 ± 0.8
CSCC(=O)OC(C)C → CS/C=C(/O)OC(C)C: 70.7 ± 0.6
CC(C)OC(=O)CCCl → CC(C)O/C(O)=C\CCl: 72.0 ± 0.6
CC(C)OC(=O)CCC#N → CC(C)O/C(O)=C\CC#N: 72.1 ± 0.7
CC(C)OC(=O)COC(F)(F)F → CC(C)O/C(O)=C\OC(F)(F)F: 72.8 ± 0.8
CC(=O)OCC(=O)OC(C)C → CC(=O)O/C=C(/O)OC(C)C: 72.8 ± 0.4
CC(C)OC(=O)CN(C)C → CC(C)O/C(O)=C\N(C)C: 73.0 ± 0.7
CC(=O)OC(C)C → C=C(O)OC(C)C: 73.3 ± 0.3
CC(C)OC(=O)COc1ccccc1 → CC(C)O/C(O)=C\Oc1ccccc1: 73.5 ± 0.6
CC(C)OC(=O)CF → CC(C)O/C(O)=C\F: 73.6 ± 0.6
COCCC(=O)OC(C)C → COC/C=C(/O)OC(C)C: 73.7 ± 0.4
CC(C)OC(=O)CCC(=O)O → CC(C)O/C(O)=C\CC(=O)O: 74.3 ± 0.4
CC(C)OC(=O)CC1CCC1 → CC(C)O/C(O)=C\C1CCC1: 74.4 ± 0.4
CCC(=O)OC(C)C → C/C=C(/O)OC(C)C: 74.6 ± 0.3
CC(C)OC(=O)CN → CC(C)O/C(O)=C\N: 74.8 ± 0.6
COCC(=O)OC(C)C → CO/C=C(/O)OC(C)C: 75.2 ± 0.4
CC(C)OC(=O)CCO → CC(C)O/C(O)=C\CO: 75.8 ± 0.4
CC(C)OC(=O)CO → CC(C)O/C(O)=C\O: 76.4 ± 0.3